Easiest reactions found, calculated (gas phase, electronic energies; relative to separate molecules; ±0.8 kcal/mol)

Start: C1CPCNO1.O=C=C=C(O)P
1. O=C=CC(O)PN1CPCCO1; barrier 37.7 kcal/mol   energy change -27.2 kcal/mol
2. O=C=C(C(O)P)P1CCONC1; barrier 49.2 kcal/mol   energy change -26.9 kcal/mol  (addition)